Calculated reaction energies (gas phase, electronic energies; reactants and products apart; closed-shell steps only; machine-learned potential, ±1.5 kJ/mol)

reactant: CC/C=C/C(C=O)CO
product: C=O.CCC/C=C/C=O
reaction energy: 63 kJ/mol

reactant: CC/C=C/C(C=O)CO
product: C=O.CC/C=C/CC=O
reaction energy: 79 kJ/mol

reactant: CO.COCOCSC
product: COCO.COCSC
reaction energy: -4 kJ/mol